Computed activation energies (gas phase, no zero-point energy; relative to separate molecules; machine-learned potential, ±0.4 kcal/mol)

C(=[O:3])[OH:4].C/[CH:2]=[CH:1]\CCO>>C[CH2:2][CH:1](CCO)[O:3]C=[O:4]
broken O4–H5; formed C1–O3, C2–H5
barrier 34.6 kcal/mol

C/[CH:1]=C\[CH2:2]CO.O[CH:4]=[O:3]>>C[CH:1](/C=[CH:2]/CO)[CH:4](O)[OH:3]
broken C2–H5; formed C1–C4, H5–O3
barrier 44.4 kcal/mol

C/[CH:1]=C\[CH2:2]CO.O[CH:4]=[O:3]>>C[CH:1](/C=[CH:2]\CO)[CH:4](O)[OH:3]
broken C2–H5; formed C1–C4, H5–O3
barrier 45.9 kcal/mol

C/[CH:2]=[CH:1]\CCO.O=C[OH:3]>>C[CH:2]([CH2:1]CCO)[O:3]C=O
broken O3–H4; formed C1–H4, C2–O3
barrier 46.2 kcal/mol